Calculated reactions, lowest barriers found (electronic energies, gas phase; reactants and products apart)

# CSc1ooc(=S)c1C

| product | reaction energy (kJ/mol) | barrier (kJ/mol) |
|---|---|---|
| CSC(=O)/C(C)=C1\OS1 | -60 ± 3 | 17 ± 3 |

---

# CBC.CS(=O)CC#N

| product | reaction energy (kJ/mol) | barrier (kJ/mol) |
|---|---|---|
| CBN=C(C)CS(C)=O | -139 ± 3 | 112 ± 3 |
| CB(C)C(=N)CS(C)=O | -68 ± 3 | 125 ± 3 |
| C=C=[NH+][BH-](C)C.C=S=O | 108 ± 3 | 198 ± 3 |

---

# CC(C)C1(C#CF)CN1

| product | reaction energy (kJ/mol) | barrier (kJ/mol) |
|---|---|---|
| CC(C)C1=C=C(F)NC1 | -75 ± 3 | 210 ± 3 |
| C=CC.FC=C=C1CN1 | 101 ± 3 | 267 ± 3 |
| CC(C)C(=C=CF)C=N | -132 ± 3 | 324 ± 3 |
| CC(C)C12CN1/C2=C/F | -17 ± 3 | 348 ± 3 |
| C#CF.CC(C)C1=NC1 | 128 ± 3 | 377 ± 3 |

---

# N#CCO.[SiH4]

| product | reaction energy (kJ/mol) | barrier (kJ/mol) |
|---|---|---|
| N#CCO[SiH3].[H][H] | -64 ± 1 | 173 ± 2 |
| OC/C=N/[SiH3] | -109 ± 1 | 210 ± 2 |
| CC#N.O[SiH3] | -193 ± 1 | 295 ± 1 |

---

# CC[C@@H]1C[C@@H](C)ON=C1S

| product | reaction energy (kJ/mol) | barrier (kJ/mol) |
|---|---|---|
| CC[C@@H]1C[C@@H](C)ONC1=S | -13 ± 3 | 119 ± 3 |
| C=CC[C@@H](CC)[C@@H](S)N=O | 133 ± 3 | 285 ± 3 |
| C=C.CC1CC=C(S)NO1 | 156 ± 3 | 289 ± 3 |
| C/C=C\C(CC)/C(S)=N\O | 51 ± 3 | 343 ± 3 |
| CCC1=C([SH2+])[N-]OC(C)C1 | 305 ± 3 | 365 ± 3 |
| C/C=C/[C@@H](CC)[C@@H](S)N=O | 121 ± 3 | 381 ± 3 |

---

# O=C(C[SiH3])O[O-]

| product | reaction energy (kJ/mol) | barrier (kJ/mol) |
|---|---|---|
| [O-]/C(=C\[SiH3])OO | -25 ± 2 | 53 ± 2 |
| C=C1OO[SiH3-]O1 | -108 ± 2 | 106 ± 2 |